Isomers, calculated energies in kJ/mol (gas phase, electronic energies; best shapes found; ±3 kJ/mol)

isomer,energy
CC1=C(N)C(C(=O)Cl)CC1,0
CC1=CC[C@@H]([C@H](O)Cl)C1=N,24
C[C@@]12CC[C@@H](C1=N)[C@]2(O)Cl,122

isomer,energy
CC(OC=O)C(=N)F,0
CO/C=N/C(F)C=O,106
CO/C=N\C(F)C=O,124
COC1NC(F)=CO1,148
CO[C@@H]1N[C@@H](F)[C]O1,293

isomer,energy
COc1ccc(C2CC(=O)NC2=O)cc1,0
COc1ccc(C(C)C(=O)N=C=O)cc1,72
COc1ccc(CCC(=O)N=C=O)cc1,74

isomer,energy
CN(C)C1CC(=O)NC1=O,0
CN1C[C@@]2(O)C[C@@H]1C(=O)N2,67
CN(C)C1CC(O)=NC1=O,68
CN(C)C1CC(=O)N=C1O,70
CN(C)CCC(=O)N=C=O,76
CC(C(=O)N=C=O)N(C)C,80
CN(C)C1=C(O)NC(=O)C1,90
CN(C)C1CC(=O)N1C=O,103
CN(C)C1C=C(O)NC1=O,108
CN(C)C(C=C=O)C(N)=O,118
CN(C)C(C=C=O)C(=N)O,180